Calculated reaction energies (gas phase, electronic energies; products apart; closed-shell steps only; ±3 kJ/mol)

reactant: COC(=O)COCOCc1ccc(C#N)cc1
product: COCC(=O)OC.N#Cc1ccc(C=O)cc1
reaction energy: +41 kJ/mol

* * *

reactant: N#CCC1(O)CC=NC1
product: C=C=N.O=C1CC=NC1
reaction energy: +162 kJ/mol

reactant: N#CCC1(O)CC=NC1
product: N#C/C=C1\CC=NC1.O
reaction energy: +52 kJ/mol

reactant: N#CCC1(O)CC=NC1
product: N#CCC1=CC=NC1.O
reaction energy: +44 kJ/mol

reactant: N#CCC1(O)CC=NC1
product: C=CNCC(=O)CC#N
reaction energy: +51 kJ/mol

reactant: N#CCC1(O)CC=NC1
product: C=C=N.OC1=CN=CC1
reaction energy: +201 kJ/mol

reactant: N#CCC1(O)CC=NC1
product: C=NCCC(=O)CC#N
reaction energy: +46 kJ/mol

reactant: N#CCC1(O)CC=NC1
product: C/N=C\CC(=O)CC#N
reaction energy: +55 kJ/mol

reactant: N#CCC1(O)CC=NC1
product: C/C=N\CC(=O)CC#N
reaction energy: +40 kJ/mol

* * *

reactant: C=CCOCOCN(C)C
product: C=CC.CN(C)COC=O
reaction energy: -67 kJ/mol

reactant: C=CCOCOCN(C)C
product: C=CCOC.CN(C)C=O
reaction energy: -35 kJ/mol

reactant: C=CCOCOCN(C)C
product: C=CC=O.COCN(C)C
reaction energy: +24 kJ/mol

reactant: C=CCOCOCN(C)C
product: CN(C)COCOC1CC1
reaction energy: +17 kJ/mol

reactant: C=CCOCOCN(C)C
product: CN(C)C1CCCOCO1
reaction energy: -102 kJ/mol

* * *

reactant: O=C(O)COCOCS
product: C=S.O=C(O)COCO
reaction energy: +72 kJ/mol

reactant: O=C(O)COCOCS
product: C=C(O)O.O=COCS
reaction energy: +48 kJ/mol

reactant: O=C(O)COCOCS
product: C=O.O=C(O)COCS
reaction energy: +63 kJ/mol

reactant: O=C(O)COCOCS
product: COCC(=O)O.O=CS
reaction energy: +23 kJ/mol

reactant: O=C(O)COCOCS
product: OC(O)=COCOCS
reaction energy: +123 kJ/mol

reactant: O=C(O)COCOCS
product: COCOCS.O=C=O
reaction energy: -30 kJ/mol

reactant: O=C(O)COCOCS
product: O.O=C=COCOCS
reaction energy: +212 kJ/mol